Isomers, calculated energies in kJ/mol (gas phase, no zero-point energy; best shapes found; ±3 kJ/mol)

| isomer | energy |
|---|---|
| CS/C=C(\C)SNC=O | 0 |
| C=C1S[C@H](N)O[C@H]1SC | 3 |
| CSC(OC=N)C(C)=S | 33 |
| CS/C(OC=N)=C(/C)S | 42 |
| CS[C@H]1OC=[NH+][C@@]1(C)[S-] | 80 |

| isomer | energy |
|---|---|
| CN/C=C(\C)C(C)=C=O | 0 |
| CN/C=C(\C)C#COC | 167 |
| COC=C=C(C)C1CN1 | 170 |
| CNCC(C)=C=C1CO1 | 213 |

| isomer | energy |
|---|---|
| O=C1C=C(F)O[SiH2]1 | 0 |
| O=C1OC(F)=C[SiH2]1 | 72 |
| O=C(F)C1[SiH2]C1=O | 190 |

| isomer | energy |
|---|---|
| C/C(O)=C/SC(=S)CCF | 0 |
| CC1=CSC(CCF)SO1 | 48 |
| C/C([O-])=C/[S+]=C(\S)CCF | 104 |